Loss of ketene, calculated barrier and reaction energy (gas phase, electronic energies; products apart; closed-shell steps only; machine-learned potential, ±0.6 kcal/mol)

barrier, reaction energy in kcal/mol
C=C(O)N(CC)C(=C)F | C=C=O.CC/N=C(/C)F | 22.5 | 1.0
C=C(O)N(CC)C(=C)F | C=C(F)NCC.C=C=O | 39.2 | 11.7
CC(=O)/C(C=O)=C(\C)Br | C=C=O.CC(Br)=C=CO | 66.8 | 50.0
CC(=O)O/C=C/c1cccc(C#N)c1 | C=C=O.N#Cc1cccc(/C=C/O)c1 | 70.5 | 36.7
CC(=O)O/C=C/CS | C=C=O.O/C=C/CS | 75.5 | 36.9
CC(=O)N/C=C\CS | C=C=O.N/C=C\CS | 79.0 | 40.1